Calculated reaction energies (gas phase, electronic energies; products apart; ±3 kJ/mol)

# CC[C@](N)(NC)[C@H]1C[C@H]1S
- CC[C@](N)(NC)[C@@H](C)C=S: energy change -40 kJ/mol
- CCC(=N)[C@H]1C[C@H]1S.CN: energy change 48 kJ/mol
- CC/C(=N\C)[C@H]1C[C@H]1S.N: energy change 35 kJ/mol
- CC/C(N)=C1/CC1S.CN: energy change 100 kJ/mol
- CC[C@]([NH3+])(NC)[C-]1C[C@H]1S: energy change 273 kJ/mol
- CC.CNC(=N)[C@H]1C[C@H]1S: energy change 17 kJ/mol

# [BH3-]O/C(CC(=C)C)=[O+]\C(C)=O
- BOC(CC(=C)C)OC(C)=O: energy change -154 kJ/mol
- C=C(C)CC1O[BH2-][O+]=C(C)O1: energy change -170 kJ/mol
- BO[C@@]1(OC(C)=O)C[C@H](C)C1: energy change -134 kJ/mol